Loss of ammonia: 15 computed examples (gas phase, electronic energies; products apart; closed-shell steps only; ±0.7 kcal/mol)

(barrier, reaction energy; kcal/mol)
CC(=O)NCC(N)(O)F | CC(=O)NCC(=O)F.N | 37 | 10
CC(C)(C)CC(N)(O)C1CC1 | CC(C)(C)CC(=O)C1CC1.N | 44 | 1
NCC(N)(O)CS | N.NCC(=O)CS | 38 | 11
CC#CC(N)(O)CC(C)=O | CC#CC(=O)CC(C)=O.N | 38 | 10
COc1ccc(C(N)(O)CCO)cc1 | COc1ccc(C(=O)CCO)cc1.N | 41 | 5
C#CCCC(N)O | C#CCCC=O.N | 40 | 11
NCCC(N)O | N.NC/C=C/O | 77 | 22
CP(C)C(N)(O)CCCl | CP(C)C(=O)CCCl.N | 38 | 6
CN(C)C(N)(O)CC#N | CN(C)C(=O)CC#N.N | 42 | -4
Nc1ccc(CC(N)(O)[SiH3])cc1 | N.Nc1ccc(CC(=O)[SiH3])cc1 | 39 | 9
N#CCC(N)(O)CC(=O)O | N.N#CCC(=O)CC(=O)O | 38 | 14
NC(O)(Br)CCCO | N.O=C(Br)CCCO | 38 | 6
NC(O)(CCO)c1ccc(Cl)cc1 | N.O=C(CCO)c1ccc(Cl)cc1 | 37 | 4
Cc1ccc(CC(N)(O)CCl)cc1 | Cc1ccc(CC(=O)CCl)cc1.N | 39 | 12
C#CCC(N)(O)CC(C)=O | C#CCC(=O)CC(C)=O.N | 40 | 12